Isomers by computed energy, kJ/mol (gas phase, no zero-point energy; best shapes found; machine-learned potential, ±2 kJ/mol)

| isomer | energy |
|---|---|
| O=C(O)C(S)C(=O)O | 0 |
| O=C(O)C1SC1(O)O | 80 |
| O=C(O)O/C(O)=C\S | 101 |